Lowest calculated barriers found (gas phase, no zero-point energy; reactants and products apart; closed-shell steps only; from a machine-learned potential)

From CN=[N+]=[N-].COCC1CS1
→ CN=[N+]=NCC([S-])COC: Ea = 188 ± 9 kJ/mol   ΔE 170 ± 9 kJ/mol
→ C/N=N/N=S.C=CCOC: Ea = 213 ± 3 kJ/mol   ΔE 156 ± 3 kJ/mol
→ CN=[N+]=NC(C[S-])COC: Ea = 228 ± 9 kJ/mol   ΔE 169 ± 9 kJ/mol
From CN=[N+]=[N-].c1csc(C2CS2)c1
→ CN1N=N[C@H]2C=C([C@@H]3CS3)S[C@H]21: Ea = 110 ± 4 kJ/mol   ΔE -46 ± 4 kJ/mol
→ CN1N=N[C@H]2C=CS[C@]21[C@@H]1CS1: Ea = 113 ± 4 kJ/mol   ΔE -44 ± 4 kJ/mol
→ CN1N=N[C@H]2SC([C@@H]3CS3)=C[C@H]21: Ea = 117 ± 4 kJ/mol   ΔE -35 ± 4 kJ/mol
From C1CS1.CN=[N+]=[N-]
→ CN=S1CC1.N#N: Ea = 159 ± 2 kJ/mol   ΔE -82 ± 2 kJ/mol
→ CN1N=NCCS1: Ea = 222 ± 2 kJ/mol   ΔE -34 ± 2 kJ/mol
→ C=N/N=N/C.C=S: Ea = 279 ± 2 kJ/mol   ΔE 93 ± 2 kJ/mol
→ C=[S+]C[N-]/N=N/C: Ea = 299 ± 3 kJ/mol   ΔE 181 ± 2 kJ/mol
From CN=[N+]=[N-].O=C(O)C1CS1
→ CN1N=N[C@](O)([C@@H]2CS2)O1: Ea = 187 ± 3 kJ/mol   ΔE 111 ± 3 kJ/mol
→ CN=[N+]=NCC([S-])C(=O)O: Ea = 200 ± 9 kJ/mol   ΔE 176 ± 9 kJ/mol
→ CN=[N+]=NC(C[S-])C(=O)O: Ea = 216 ± 9 kJ/mol   ΔE 182 ± 9 kJ/mol
→ C/N=[N+]1/[N-]CC(C(=O)O)S1: Ea = 237 ± 9 kJ/mol   ΔE 21 ± 3 kJ/mol
→ CN1N=NSCC1C(=O)O: Ea = 246 ± 9 kJ/mol   ΔE -62 ± 3 kJ/mol
→ C/N=N\N1SCC1C(=O)O: Ea = 279 ± 9 kJ/mol   ΔE 47 ± 3 kJ/mol
From CC(=O)C1CS1.COO
→ CC(=O)C1CS1=O.CO: Ea = 148 ± 3 kJ/mol   ΔE -182 ± 3 kJ/mol
→ CC(=O)C([S-])C[O+](C)O: Ea = 185 ± 3 kJ/mol   ΔE 113 ± 3 kJ/mol
→ C1CS1.COOC(C)=O: Ea = 266 ± 3 kJ/mol   ΔE -34 ± 3 kJ/mol
From C#CC1CS1.COO
→ COO/C=C/C1CS1: Ea = 189 ± 2 kJ/mol   ΔE -141 ± 2 kJ/mol
→ C#CC(S)C[O+](C)[O-]: Ea = 212 ± 2 kJ/mol   ΔE 96 ± 2 kJ/mol